Lowest calculated barriers found (electronic energies, gas phase; relative to separate molecules; products apart, ions in contact; closed-shell steps only)

FC(S)C(=S)Cl.S=[C-]/N=C1/C2O[S+]12
- F/C(S)=C(/Cl)S[C@@H]1OS[C@H]1N=C=S: barrier 130 ± 4 kJ/mol; energy change -70 ± 4 kJ/mol
O=C=C=C(S)Cl.SC1=NCNO1
- O=C=C=C([S-])Cl.SC1=[NH+]CNO1: barrier -12 ± 4 kJ/mol; energy change -35 ± 4 kJ/mol  (hydrogen transfer between molecules)
CC#C[C@@H]1C(=O)O[C@H]1[C@@H](C)N
- CC#C/C=C/C(C)N.O=C=O: barrier 185 ± 3 kJ/mol; energy change -54 ± 3 kJ/mol  (retro-[2+2] cycloaddition)
- CC#CC=C=O.CC(N)C=O: barrier 221 ± 3 kJ/mol; energy change 133 ± 3 kJ/mol  (retro-[2+2] cycloaddition)
- CC=C=CC(=O)O/C=C(/C)N: barrier 292 ± 3 kJ/mol; energy change -6 ± 3 kJ/mol
- CC#CC(=C=O)[C@@H](O)[C@@H](C)N: barrier 342 ± 3 kJ/mol; energy change 59 ± 3 kJ/mol
- CC#CC1=C(O)O[C@H]1[C@@H](C)N: barrier 374 ± 3 kJ/mol; energy change 110 ± 3 kJ/mol  ([1,3] hydrogen shift)
C=CC(=C)N1CN(C)CC1=O
- C=C=C=C.CN1CN=C(O)C1: barrier 349 ± 3 kJ/mol; energy change 227 ± 3 kJ/mol
- C=CC(=C)/N=C/N(C)CC=O: barrier 389 ± 3 kJ/mol; energy change 61 ± 3 kJ/mol
CCC1(C)CN(N)CN1C
- CCC1(C)C=NCN1C.N: barrier 263 ± 9 kJ/mol; energy change -61 ± 3 kJ/mol  (loss of ammonia)
CB1SC1C=O.CC(S)C#CS
- CB1S[C@@H]1[C@@H](O)C(=C=S)[C@@H](C)S: barrier 54 ± 4 kJ/mol; energy change -127 ± 4 kJ/mol  (addition)
- CB1S[C@@H]1[C@@H](O)C(S)=C=C(C)S: barrier 112 ± 4 kJ/mol; energy change -84 ± 4 kJ/mol  (addition)
- CB1S[C@@H]1COC(=C=S)[C@H](C)S: barrier 146 ± 4 kJ/mol; energy change -58 ± 4 kJ/mol  (addition)
- CB(/C=C\[O-])SC(=C=[SH+])C(C)S: barrier 156 ± 9 kJ/mol; energy change 86 ± 9 kJ/mol
- CB1S/C1=C\O/C(=C/S)C(C)S: barrier 170 ± 4 kJ/mol; energy change -68 ± 4 kJ/mol  (addition)
- CB1CS1.CC(C#CS)SC=O: barrier 257 ± 4 kJ/mol; energy change -12 ± 4 kJ/mol
COC1=C(C)N=C=CC1
- C#C/N=C(/C)C(=C)OC: barrier 130 ± 3 kJ/mol; energy change -34 ± 3 kJ/mol  (ring opening)
- COC1=C(C)C(C#N)C1: barrier 163 ± 9 kJ/mol; energy change -172 ± 3 kJ/mol  ([1,3] shift of a group)
- COC1=CC[C]N=C1C: barrier 188 ± 3 kJ/mol; energy change 48 ± 9 kJ/mol  ([1,6] hydrogen shift)
- COC1=CC=C2NC21C: barrier 270 ± 3 kJ/mol; energy change 33 ± 3 kJ/mol
C=C(C[C@@H](N)SC)[C@@H](Cl)CO
- C=C(CC=N)C(Cl)CO.CS: barrier 212 ± 3 kJ/mol; energy change 86 ± 3 kJ/mol  (loss of methanethiol)
- C=C(/C=C/N)C(Cl)CO.CS: barrier 229 ± 3 kJ/mol; energy change 73 ± 3 kJ/mol  (loss of methanethiol)
- C=C([CH-][C@@H]([NH3+])SC)[C@@H](Cl)CO: barrier 276 ± 3 kJ/mol; energy change 204 ± 3 kJ/mol  ([1,3] hydrogen shift)
- C=C(Cl)C(=C)CC(N)SC.O: barrier 321 ± 3 kJ/mol; energy change 47 ± 3 kJ/mol  (loss of water)
- CS[C@H](N)C[C@H]1COC[C@@H]1Cl: barrier 323 ± 3 kJ/mol; energy change -27 ± 3 kJ/mol
- C=C(C)C(Cl)CO.CSC=N: barrier 423 ± 3 kJ/mol; energy change 61 ± 3 kJ/mol
- N[C@@H]1C[C@H]([C@@H](Cl)CO)CCS1: barrier 433 ± 3 kJ/mol; energy change -91 ± 3 kJ/mol
C=C(C)/C(C)=C/C(C)S
- CC(C)=C(C)[C@@H]1S[C@H]1C: barrier 190 ± 3 kJ/mol; energy change -9 ± 3 kJ/mol
- C=C(C)C(=C)CC(C)S: barrier 237 ± 9 kJ/mol; energy change 8 ± 3 kJ/mol
- C=C(C)C(=C)/C=C\C.S: barrier 244 ± 3 kJ/mol; energy change 90 ± 3 kJ/mol  (loss of hydrogen sulfide)
- C=C/C=C(\C)C(=C)C.S: barrier 262 ± 9 kJ/mol; energy change 75 ± 3 kJ/mol  (loss of hydrogen sulfide)
CC(N)/C=C\CNN
- C=CCC(C)N.N=N: barrier 220 ± 3 kJ/mol; energy change 67 ± 2 kJ/mol
- CC(N)/C=C\C=N.N: barrier 287 ± 2 kJ/mol; energy change -66 ± 2 kJ/mol  (loss of ammonia)
- CC([NH3+])/[C-]=C\CNN: barrier 293 ± 2 kJ/mol; energy change 285 ± 2 kJ/mol  ([1,3] hydrogen shift)
- C=C/C=C\CNN.N: barrier 309 ± 2 kJ/mol; energy change 59 ± 2 kJ/mol  (loss of ammonia)
- C.N/C=C/C=C/NN: barrier 310 ± 2 kJ/mol; energy change 31 ± 2 kJ/mol  (loss of methane)
- C=CCNN.CC=N: barrier 323 ± 9 kJ/mol; energy change 77 ± 2 kJ/mol
- C[C@@H](N)C[C@@H]1CNN1: barrier 401 ± 2 kJ/mol; energy change 19 ± 2 kJ/mol
CO/C(Br)=C/N.C[Si]1(O)CC1=O
- CO[C@@](Br)(CN)OC1=C[Si@]1(C)O: barrier 136 ± 4 kJ/mol; energy change -117 ± 4 kJ/mol  (addition)
- CO[C@@](Br)(C=N)O[C@@H]1C[Si@]1(C)O: barrier 148 ± 4 kJ/mol; energy change -88 ± 4 kJ/mol  (addition)
- CO[C@@](Br)(CN)O[Si@]1(C)CC1=O: barrier 148 ± 4 kJ/mol; energy change -78 ± 4 kJ/mol  (addition)
C/C=C(/C)C1C=CN=CO1
- C\C=C(C)/C=C\C=N/C=O: barrier 113 ± 3 kJ/mol; energy change 9 ± 3 kJ/mol  (ring opening)
- C/C=C(/C)C1N=CC=CO1: barrier 227 ± 3 kJ/mol; energy change 17 ± 3 kJ/mol  ([1,5] shift of a group)
- CC1=CC[C@@H]2N=CC[C@H]1O2: barrier 268 ± 3 kJ/mol; energy change -65 ± 3 kJ/mol